Calculated reaction energies (gas phase, electronic energies; reactants and products apart; closed-shell steps only; ±0.6 kcal/mol)

Start: C=C(C)/C(=N/C)C(=O)F
1. CC1=C(C(=O)F)N(C)C1; ΔE = 11 kcal/mol
2. C=N/C(C(=C)C)=C(\O)F; ΔE = 17 kcal/mol
3. C=N[C@@]1(C(=C)C)O[C@@H]1F; ΔE = 31 kcal/mol
4. C=NC(C(=O)F)=C(C)C; ΔE = -2 kcal/mol
5. C=C=C.CN=C=C(O)F; ΔE = 81 kcal/mol
Start: CCSC(=N)Cl.O=C(Br)/C=C\S
1. CCS/C(Cl)=N/C(S)/C=C(/O)Br; ΔE = 4 kcal/mol
Start: C/C=N/CC(C)=N
1. C=C(C)N.CC#N; ΔE = 2 kcal/mol
2. C[C@@H]1C=N[C@H](C)N1; ΔE = -8 kcal/mol
3. C=CN1CC1(C)N; ΔE = 21 kcal/mol
4. C/C=N/C=C(\C)N; ΔE = -1 kcal/mol
5. C=CNCC(C)=N; ΔE = 6 kcal/mol
6. C=C=N.C=NCC; ΔE = 39 kcal/mol
7. C.C/C=N/CC#N; ΔE = 6 kcal/mol
Start: CCN(OC)C(C)[SiH3]
1. C/C=N/CC.CO[SiH3]; ΔE = -46 kcal/mol
2. C/C=N\CC.CO[SiH3]; ΔE = -42 kcal/mol
3. C=O.CCN([SiH3])CC; ΔE = -31 kcal/mol
4. CO[C@@H](C)N[C@@H](C)[SiH3]; ΔE = -34 kcal/mol
Start: O=C(F)C(O)Cl.S=C(Cl)C1=CC1
1. O=C(F)[C@@H](Cl)O[C@@H]1C/C1=C(/S)Cl; ΔE = -19 kcal/mol
2. O[C@@H](Cl)[C@@](O)(F)[C@@H]1C=C1C(=S)Cl; ΔE = -13 kcal/mol
3. O[C@@H](Cl)[C@@](O)(F)C1(C(=S)Cl)C=C1; ΔE = -9 kcal/mol
4. O/C(Cl)=C(\F)O[C@@H]1C[C@H]1C(=S)Cl; ΔE = -14 kcal/mol
5. Cl.O=C(F)C(Cl)OC(=S)C1=CC1; ΔE = -3 kcal/mol
Start: CC(C)c1ccno1
1. CC(C)C(=O)C=C=N; ΔE = -3 kcal/mol
2. C[C@@H]1C[C@@]12C=CNO2; ΔE = 48 kcal/mol
3. CC(C)=C1C=C[N-][OH+]1; ΔE = 71 kcal/mol